Calculated start, saddle point and product (electronic energies, gas phase; from a machine-learned potential, ±4 kJ/mol)

C#CCC(=O)OC(=O)CS(C)=O → C#CC=C=O.CS(=O)CC(=O)O

20
reactant, positions in Å
C 2.2 -0.4 -0.3
C 0.8 -0.6 0.2
O 0.5 -1.1 1.3
O -0.1 -0.2 -0.6
C -1.4 -0.1 -0.1
O -1.8 0.9 0.4
C -2.2 -1.4 -0.3
S 3.0 0.9 0.5
C 1.9 2.2 0.1
O 4.3 1.2 -0.3
C -3.6 -1.3 0.2
C -4.7 -1.3 0.6
H 2.2 -0.2 -1.4
H 2.8 -1.3 -0.1
H -2.1 -1.6 -1.3
H -1.6 -2.1 0.3
H 0.9 2.1 0.6
H 1.8 2.3 -1.0
H 2.3 3.2 0.4
H -5.7 -1.2 0.9

20
transition state, 147 kJ/mol above the reactant
C 2.0 -0.3 -0.7
C 0.6 -0.5 -0.4
O 0.3 -1.1 0.7
O -0.3 -0.1 -1.3
C -1.9 0.0 -0.7
O -2.2 1.2 -0.7
C -2.2 -1.2 -0.1
S 2.9 0.6 0.6
C 1.9 2.1 0.4
O 4.2 0.9 0.0
C -3.4 -1.4 0.6
C -4.5 -1.5 1.2
H 2.2 0.2 -1.6
H 2.5 -1.3 -0.7
H -1.8 -2.0 -0.7
H -0.9 -1.2 0.6
H 0.9 1.9 0.8
H 1.9 2.5 -0.6
H 2.3 2.8 1.1
H -5.4 -1.6 1.7

20
product, 68 kJ/mol relative to the reactant
C 2.2 -0.5 -0.7
C 0.8 -0.7 -0.6
O 0.4 -1.4 0.4
O -0.0 -0.3 -1.5
C -2.3 0.5 0.2
O -1.8 1.5 0.3
C -2.8 -0.8 0.0
S 2.7 0.8 0.5
C 1.8 2.2 -0.3
O 4.2 1.1 0.2
C -3.7 -1.3 1.0
C -4.4 -1.8 1.9
H 2.5 -0.2 -1.7
H 2.8 -1.4 -0.3
H -2.6 -1.2 -0.9
H -0.6 -1.5 0.4
H 0.8 2.0 -0.3
H 2.2 2.2 -1.4
H 2.1 3.1 0.2
H -5.0 -2.3 2.6

Changing bonds at start, saddle and product (Å; atoms numbered as listed): O4–C5 1.42, 1.76, 2.90; C7–H16 1.09, 1.47, 2.39; O3–H16 2.64, 1.17, 0.97